Lowest calculated barriers found (gas phase, electronic energies; ±0.7 kcal/mol)

Start: N[C@H]1CCC(=O)C2=C1[C@H]2O

| product | reaction energy (kcal/mol) | barrier (kcal/mol) | kind |
|---|---|---|---|
| NC1C=C(C=O)C(=O)CC1 | -52.6 | 22.3 |  |